Calculated relative energies of isomers, kJ/mol (electronic energies, gas phase; best shapes found; ±1.4 kJ/mol)

| isomer | energy |
|---|---|
| C=CCN[SiH2]OC | 0 |
| C=C(CN[SiH3])OC | 145 |
| COC1(C)CN[SiH2]1 | 149 |

| isomer | energy |
|---|---|
| C[C@@H]1C[C@@H](C=O)CO1 | 0 |
| C[C@H]1O[C@@H](O)[C@H]2C[C@H]21 | 27 |
| C[C@@H]1C[C@@H]2CO[C@@H]2O1 | 42 |
| CC(=O)CC1COC1 | 64 |
| C/C=C/[C@@H]1CO[C@@H]1O | 87 |